Computed reactions, easiest found (gas phase, electronic energies; reactants and products apart; from a machine-learned potential)

**BO.CC(=O)CC1=CC(=O)NC1=O**
→ CC(=O)CC1(BO)CC(=O)NC1=O: ΔE = -35.2 ± 0.9 kcal/mol   barrier 15.0 ± 0.9 kcal/mol
→ BO[C@@H]1C(=O)NC(=O)[C@H]1CC(C)=O: ΔE = -13.2 ± 0.9 kcal/mol   barrier 55.0 ± 0.9 kcal/mol


**C=CC1=CC(=O)NC1=O.Nc1ccccc1**
→ C=C[C@@]12C(=O)NC(=O)[C@@H]1[C@]1(N)C=C[C@H]2C=C1: ΔE = 4.0 ± 1.1 kcal/mol   barrier 25.6 ± 1.1 kcal/mol


**N#CCCN=C=N.O**
→ N#CCCNC(=N)O: ΔE = -22.3 ± 0.6 kcal/mol   barrier 39.1 ± 0.6 kcal/mol
→ N#CCC/N=C(/N)O: ΔE = -21.5 ± 0.6 kcal/mol   barrier 39.8 ± 0.6 kcal/mol
→ N=C=NCCC(=N)O: ΔE = -7.8 ± 0.6 kcal/mol   barrier 57.6 ± 0.6 kcal/mol


**C/C=C\C(N)(CC)N1CN1**
→ [CH2-]/[NH+]=N/C(N)(/C=C\C)CC: ΔE = 2.8 ± 0.7 kcal/mol   barrier 44.7 ± 0.7 kcal/mol


**CCS/[N+](C)=C/[BH-](C)Br**
→ CCSN(C)C(C)BBr: ΔE = 2.3 ± 0.6 kcal/mol   barrier 18.1 ± 0.6 kcal/mol
→ C.CCS/N=C/B(C)Br: ΔE = -8.9 ± 0.7 kcal/mol   barrier 64.5 ± 0.6 kcal/mol


**CCO/N=C(/N)S**
→ CCO/N=C(/[NH3+])[S-]: ΔE = 21.5 ± 0.5 kcal/mol   barrier 35.3 ± 0.5 kcal/mol
→ CCONC(=N)S: ΔE = 8.4 ± 0.5 kcal/mol   barrier 49.4 ± 0.5 kcal/mol
→ CCONC(N)=S: ΔE = -7.0 ± 0.5 kcal/mol   barrier 54.4 ± 0.5 kcal/mol